Calculated reactions, lowest barriers found (gas phase, no zero-point energy; reactants and products apart; closed-shell steps only; machine-learned potential)

C[C@@H]1SCN(O)[C@H]1C
* C[C@@H]1N=CS[C@H]1C.O, activation energy 56.0 ± 0.6 kcal/mol, ΔE -30.6 ± 0.6 kcal/mol  (loss of water)
* C=CC(C)N(O)CS, activation energy 77.6 ± 2.1 kcal/mol, ΔE +22.1 ± 0.6 kcal/mol
* CS[C@@H](C)[C@H](C)N=O, activation energy 102.6 ± 0.6 kcal/mol, ΔE +20.0 ± 0.6 kcal/mol
* CCC(C)SCN=O, activation energy 104.9 ± 0.6 kcal/mol, ΔE +21.9 ± 0.6 kcal/mol

CNC(C)N=S.O=C(Br)OSS
* CNC(C)/N=S(\OC(=O)Br)SS, activation energy 23.1 ± 2.3 kcal/mol, ΔE -19.8 ± 2.2 kcal/mol
* CC(N=S)N(C)C(=O)Br.OSS, activation energy 29.6 ± 2.2 kcal/mol, ΔE -7.4 ± 2.2 kcal/mol
* C[C@@H](N=S)N(C)[C@@](O)(Br)OSS, activation energy 35.5 ± 2.2 kcal/mol, ΔE -3.8 ± 2.2 kcal/mol  (addition)

CCCC1C=C(N)C=NC1=O
* CCC/C=C/C(N)=C\N=C=O, activation energy 35.3 ± 0.8 kcal/mol, ΔE +3.8 ± 0.8 kcal/mol  (ring opening)
* C=CC.NC1C=CC(=O)N=C1, activation energy 56.2 ± 0.8 kcal/mol, ΔE +30.2 ± 0.8 kcal/mol  (loss of propene)
* NC1=CNC(=O)[C@@H]2CCC[C@H]12, activation energy 67.6 ± 0.8 kcal/mol, ΔE -21.9 ± 0.8 kcal/mol
* CCCC1CC(=N)C=NC1=O, activation energy 70.6 ± 0.8 kcal/mol, ΔE -1.1 ± 0.8 kcal/mol  ([1,3] hydrogen shift)
* CC[C@H]1[C@H]2C(=O)NC=C(N)[C@@H]12, activation energy 72.7 ± 2.1 kcal/mol, ΔE -3.4 ± 0.8 kcal/mol
* CCC[C@@]12C=C(N)C=N[C@@H]1O2, activation energy 118.4 ± 2.1 kcal/mol, ΔE +22.1 ± 0.8 kcal/mol

[BH3-][S+]=C=NCC1CC1
* BS/C=N/CC1CC1, activation energy 13.1 ± 0.6 kcal/mol, ΔE -22.1 ± 0.6 kcal/mol  ([1,3] hydrogen shift)
* C=C1CC1.[BH3-][SH+]C#N, activation energy 52.5 ± 0.6 kcal/mol, ΔE +42.4 ± 0.6 kcal/mol
* C1=CC1.[BH3-]/[S+]=C/N=C, activation energy 77.1 ± 0.6 kcal/mol, ΔE +67.2 ± 0.6 kcal/mol

NNCN1CNCC1N
* N=CCNCNCNN, activation energy 56.1 ± 0.6 kcal/mol, ΔE +12.5 ± 0.6 kcal/mol
* C=NN.NC1CNCN1, activation energy 57.2 ± 0.6 kcal/mol, ΔE +12.3 ± 0.6 kcal/mol
* C=NCC(N)NCNN, activation energy 61.9 ± 0.6 kcal/mol, ΔE +7.5 ± 0.6 kcal/mol
* N.N=CN1CNCC1N, activation energy 72.2 ± 0.7 kcal/mol, ΔE -22.9 ± 0.6 kcal/mol  (loss of ammonia)

C=COOCC(=O)O
* CC=O.O=CC(=O)O, activation energy 14.0 ± 0.5 kcal/mol, ΔE -58.5 ± 0.3 kcal/mol  (loss of acetaldehyde)
* O=CCOCC(=O)O, activation energy 18.4 ± 2.0 kcal/mol, ΔE -63.9 ± 0.3 kcal/mol  ([1,3] shift of a group)

CC1=CNC1=S.FC(F)=S
* CC1=C[NH+](C(F)(F)[S-])C1=S, activation energy 4.9 ± 0.7 kcal/mol, ΔE +0.5 ± 0.7 kcal/mol  (addition)
* CC1=CN=C1SC(F)(F)S, activation energy 21.5 ± 0.8 kcal/mol, ΔE +15.2 ± 0.7 kcal/mol  (addition)
* C=C1C(=S)NC1C(F)(F)S, activation energy 27.4 ± 0.7 kcal/mol, ΔE -33.0 ± 0.7 kcal/mol  (addition)
* CC1=C2NC1C(F)(F)SS2, activation energy 30.6 ± 0.7 kcal/mol, ΔE +5.4 ± 0.7 kcal/mol  ([4+2] cycloaddition)
* CC1(SC(F)F)C=NC1=S, activation energy 31.5 ± 0.7 kcal/mol, ΔE -17.6 ± 0.7 kcal/mol  (addition)

C/N=N\CCN.C=C(CO)N=O
* CN(CC(CO)N=O)/N=C/CN, activation energy 30.6 ± 2.2 kcal/mol, ΔE -25.2 ± 0.8 kcal/mol  (addition)
* C=NN(CCN)C(C)(CO)N=O, activation energy 32.7 ± 0.9 kcal/mol, ΔE -27.8 ± 0.8 kcal/mol  (addition)
* CN(/N=C/CN)C(C)(CO)N=O, activation energy 34.7 ± 0.8 kcal/mol, ΔE -29.1 ± 0.8 kcal/mol  (addition)